Isomers by computed energy, kcal/mol (electronic energies, gas phase; best shapes found; ±0.3 kcal/mol)

C=CC(C)(C)C(=C)C  0.0
C=C1CC(C)C1(C)C  1.4
C#CC(C)(C)C(C)C  11.2